Computed reactions and their energies (gas phase, electronic energies; products apart; closed-shell steps only; ±0.9 kcal/mol)

# CP(C)C(N)c1ccccc1

| product | reaction energy (kcal/mol) | kind |
|---|---|---|
| CP(C)C1C=CC=C/C1=C/N | 21.0 | shift of a group |
| CP(C)[C@@H]1N[C@@]12C=CC=CC2 | 42.4 |  |
| CP1C[C@@H]2C=CCC=C2[C@@H]1N | 18.8 |  |
| CP(C)[C@@H]1N[C@H]2CC=CC=C21 | 47.6 |  |

# Fc1ccc(Cc2ccccc2)cc1

| product | reaction energy (kcal/mol) | kind |
|---|---|---|
| FC1=CC/C(=C\c2ccccc2)C=C1 | 29.2 | hydrogen shift |
| Fc1ccc2c(c1)C1C=CCC(=C1)C2 | 62.6 |  |

# N#CC(N)c1ccccc1

| product | reaction energy (kcal/mol) | kind |
|---|---|---|
| NC1(c2ccccc2)C=N1 | 34.4 |  |
| N#C[C@@H]1N[C@]12C=CC=CC2 | 41.3 |  |

# C=CCC(c1ccccc1)c1cccs1

| product | reaction energy (kcal/mol) | kind |
|---|---|---|
| C1=C[C@@H]2C[C@H]3C[C@@H](c4cccs4)C2=C[C@@H]13 | 57.3 |  |

# CS(=O)(=O)C(B(O)O)c1ccccc1

| product | reaction energy (kcal/mol) | kind |
|---|---|---|
| C=S(=O)(O)C(B(O)O)c1ccccc1 | 47.2 | [1,3] hydrogen shift |
| CS(=O)(=O)[C@@H]1B(O)O[C@H]2CC=CC=C21 | 29.6 |  |
| CS(=O)(=O)[C@@]1(B(O)O)[C@@H]2C=CC=C[C@@H]21 | 35.2 |  |

# FC(F)(F)OC(S)c1ccccc1

| product | reaction energy (kcal/mol) | kind |
|---|---|---|
| OC(F)(F)F.S=Cc1ccccc1 | 6.7 |  |

# COCC(CC#N)c1ccccc1

| product | reaction energy (kcal/mol) | kind |
|---|---|---|
| C=O.CC(CC#N)c1ccccc1 | 9.2 | loss of formaldehyde |

# COC(=O)C(c1ccccc1)c1ccccc1

| product | reaction energy (kcal/mol) | kind |
|---|---|---|
| C=O.O[C]C(c1ccccc1)c1ccccc1 | 87.2 | loss of formaldehyde |